Computed reactions and their energies (electronic energies, gas phase; reactants and products apart; closed-shell steps only; machine-learned potential, ±0.6 kcal/mol)

reaction, reaction energy (kcal/mol)
CC/C=C\C=[O+]/C(C)=O>>CCC1C=COC(C)=[O+]1  -11
CC/C=C\C=[O+]/C(C)=O>>C/C=C/C(C=O)C(C)=[OH+]  -1
CC/C=C\C=[O+]/C(C)=O>>CCC(C)/C=C\OC#[O+]  28
CC/C=C\C=[O+]/C(C)=O>>CCC(CC#[O+])CC=O  -7
CCNNCC.N=C(S)Cl>>CCNNCCC(=N)S.Cl  -7
C/C(CCl)=C(/C)[C@]1(O)C[C@@H]1O>>C/C(CCl)=C(/C)C(=O)C(C)O  -25
CCP(O)/C(C)=C(/C)N>>CC/P=C(\C)C(C)=N.O  30
CCP(O)/C(C)=C(/C)N>>CC.CC(=N)/C(C)=P/O  19
CCP(O)/C(C)=C(/C)N>>CCP(O)C(C)C(C)=N  -1
CCP(O)/C(C)=C(/C)N>>CC[PH]1(O)C/C1=C(\C)N  46
CCP(O)/C(C)=C(/C)N>>CC.CC(=N)/C(C)=P\O  11
CCP(O)/C(C)=C(/C)N>>C/C=P/C(C)=C(/C)N.O  32